Isomers, calculated energies in kcal/mol (gas phase, no zero-point energy; best shapes found; ±0.6 kcal/mol)

| isomer | energy |
|---|---|
| CCCNC(CC)C(C)=O | 0.0 |
| CCCN[C@H]1CCC[C@H]1O | 1.3 |
| C=C(O)C(CC)NCCC | 8.3 |

---

| isomer | energy |
|---|---|
| CN[C@@H](C=O)[C@H](C)CN | 0.0 |
| C=C(NC)C(CN)CO | 2.6 |
| CN[C@H]1COC[C@@H]1CN | 3.3 |
| C=C(CN)C(CO)NC | 7.5 |
| C/N=C/COCCCN | 14.3 |

---

| isomer | energy |
|---|---|
| Nc1nc(=O)[nH]cc1-c1ccncc1 | 0.0 |
| N=c1[nH]c(=O)[nH]cc1-c1ccncc1 | 0.9 |
| N=CC(C(=N)N=C=O)c1ccncc1 | 34.4 |
| N=C1N=C([O-])[NH+]=CC1c1ccncc1 | 45.2 |

---

| isomer | energy |
|---|---|
| C=C/N=C(C)\C(C)=N/C | 0.0 |
| C=N/C(C)=C(\C)CC=N | 1.2 |
| C/N=C(/C)C1(C)CC=N1 | 7.9 |

---

| isomer | energy |
|---|---|
| C=C(/N=C\C)C(C)N | 0.0 |
| C/C=N\C/C=C(\C)N | 0.4 |
| C/C=N\C=C\C(C)N | 1.1 |
| C=CN1C[C@H]1[C@H](C)N | 17.9 |

---

| isomer | energy |
|---|---|
| CCC1PC[C]N1CCl | 0.0 |
| C[C@H]1C[C]N(CCl)[C@@H]1P | 5.6 |
| C#CN(CCl)C(P)CC | 14.9 |